Calculated reactions, lowest barriers found (electronic energies, gas phase; reactants and products apart; closed-shell steps only; from a machine-learned potential)

COCC(C)CC(C)=O
* C=C(C)O.C=CCOC, Ea = 64.6 ± 0.4 kcal/mol   energy change +36.9 ± 0.4 kcal/mol
* C=C(O)CC(C)COC, Ea = 70.1 ± 0.4 kcal/mol   energy change +12.3 ± 0.4 kcal/mol
* C=C(C)CC(C)=O.CO, Ea = 72.6 ± 0.4 kcal/mol   energy change +15.1 ± 0.4 kcal/mol
* C=C(C)COC.CC=O, Ea = 77.5 ± 0.4 kcal/mol   energy change +29.0 ± 0.4 kcal/mol
C=C(C)C(N)(CC)OC
* C=O.CCC(N)=C(C)C, Ea = 45.4 ± 0.6 kcal/mol   energy change +11.9 ± 0.6 kcal/mol
* C=C(C)C(=N)CC.CO, Ea = 50.0 ± 0.6 kcal/mol   energy change +11.9 ± 0.6 kcal/mol
* C=C(C)/C(N)=C\C.CO, Ea = 59.3 ± 0.7 kcal/mol   energy change +17.8 ± 0.6 kcal/mol
* C=C.COC(N)=C(C)C, Ea = 62.6 ± 0.6 kcal/mol   energy change +25.6 ± 0.6 kcal/mol
* C=C(C)C([NH3+])([CH-]C)OC, Ea = 78.0 ± 0.6 kcal/mol   energy change +75.9 ± 0.6 kcal/mol
* CCC(=O)C(C)(N)CC, Ea = 93.2 ± 0.6 kcal/mol   energy change -20.7 ± 0.6 kcal/mol
* C=C(C)C(=N)OC.CC, Ea = 100.4 ± 0.6 kcal/mol   energy change +7.6 ± 0.6 kcal/mol
C=NC1CS/C1=C\N
* C=N[C@H]1C[C@@]1([S-])C=[NH2+], Ea = 42.1 ± 2.1 kcal/mol   energy change +17.3 ± 0.6 kcal/mol
CC(=O)C(=O)CC(C)(N)F
* CC(=O)C(=O)/C=C(/C)N.F, Ea = 41.6 ± 0.7 kcal/mol   energy change +5.5 ± 0.7 kcal/mol
* CC(=N)CC(=O)C(C)=O.F, Ea = 45.8 ± 0.7 kcal/mol   energy change +15.9 ± 0.7 kcal/mol
* C=C(O)C(C)=O.CC(=N)F, Ea = 46.6 ± 0.7 kcal/mol   energy change +21.8 ± 0.7 kcal/mol
* C=C(N)F.C=C(O)C(C)=O, Ea = 58.3 ± 0.7 kcal/mol   energy change +33.4 ± 0.7 kcal/mol
* C[C@@](N)(F)/C=C1/O[C@]1(C)O, Ea = 60.0 ± 0.7 kcal/mol   energy change +36.3 ± 0.7 kcal/mol
* CC1(F)CC(=O)N1.CC=O, Ea = 91.4 ± 0.7 kcal/mol   energy change +19.0 ± 0.7 kcal/mol
B/C(=C(/OC)C(=C)C)C(C)O
* B/C(C(=O)C(=C)C)=C(/C)O.C, Ea = 63.6 ± 0.8 kcal/mol   energy change -13.2 ± 0.8 kcal/mol
* BC(=C=C(C)C)C(C)O.C=O, Ea = 65.3 ± 0.8 kcal/mol   energy change +22.8 ± 0.8 kcal/mol
* B/C=C(/OC)C(=C)C.CC=O, Ea = 83.2 ± 0.8 kcal/mol   energy change +11.4 ± 0.8 kcal/mol
O=C(Cl)OOC1CC1=O
* O=C(O)Cl.O=C=CC=O, Ea = 3.3 ± 0.6 kcal/mol   energy change -85.3 ± 0.6 kcal/mol
* O=CCC(=O)OC(=O)Cl, Ea = 9.1 ± 0.6 kcal/mol   energy change -101.3 ± 0.6 kcal/mol
C=C1[C@H]2C(=C=C=S)[C@@H]12
* C=C=CC=C=C=C=S, Ea = 35.6 ± 2.1 kcal/mol   energy change -18.4 ± 0.6 kcal/mol
* S=C=C1C[C@@]23[C@@H]4[C@H]2[C@]143, Ea = 77.5 ± 0.6 kcal/mol   energy change +34.8 ± 0.6 kcal/mol
CC1=C(Br)CS1.CO/C=C(\C)Cl
* C=C(Cl)[C@H](OC)[C@@]1(C)SC[C@@H]1Br, Ea = 37.5 ± 0.9 kcal/mol   energy change -24.9 ± 0.8 kcal/mol